Isomers, calculated energies in kcal/mol (gas phase, no zero-point energy; best shapes found)

[C-]#[N+][C@H](F)[C@@H](N)N=C < N/C=N/CC1N=C1F < C=N[C@H](N)[C@]1(F)C=N1 < C=N[C@@H]1N[C@@H]2N[C@@]21F < N/C=N/CN1C=C1F
0.0, 8.0 ± 0.6, 14.7 ± 0.6, 22.1 ± 0.6, 51.9 ± 0.6

CC1(C)C[C@@]2(C)N[C@@H]1[C@H](Cl)O2 < C=CCC(C)(C)C(N)C(=O)Cl < C=C1CC(C)(C)[C@H](N)[C@H](Cl)O1 < CC(=O)CC(C)(C)/C(N)=C\Cl < C[C@@]12C[C@@](C)(C1)[C@H](N)[C@H](Cl)O2 < C=C=CC(C)(C)[C@H](N)[C@@H](O)Cl < C=C(CC(C)(C)C=N)[OH+][CH-]Cl
0.0, 13.7 ± 0.8, 14.4 ± 0.8, 15.7 ± 0.8, 21.4 ± 0.8, 43.2 ± 0.8, 101.2 ± 0.8

CC1SCC=C1F < C=C/C(F)=C(\C)S < C=CC(=S)C(C)F < C=C[C@]1(F)S[C@@H]1C < C=CS/C(F)=C/C ≈ C=CC(F)(S)C=C < C=C=C(F)C(C)S
0.0, 13.1 ± 0.5, 13.3 ± 0.5, 15.9 ± 0.5, 21.1 ± 0.5, 21.1 ± 0.5, 34.0 ± 0.5

CN[C@]1(C)COC[C@]1(C)N < CNC(C)(COC)C(C)=N < C=C(N)C(C)(COC)NC
0.0, 11.5 ± 0.7, 15.0 ± 0.7

O=C1C=NCC1 < N#CC1(O)CC1 < OC1=C=NCC1 < OC1C#[N+][CH-]C1
0.0, 17.9 ± 2.0, 72.5 ± 2.0, 76.7 ± 2.0

CC(=N)/C(=C/C(=N)N)CF < C=C(N)/C(=C/C(=N)N)CF < C=C(N)/C(C=C(N)N)=C\F < N=C(N)CC1(CF)CC1=N < C=C(N)/C(=C\F)[C@H]1N[C@@H]1N
0.0, 1.6 ± 0.7, 7.6 ± 0.7, 18.6 ± 0.7, 28.2 ± 0.7

C[C@H]1O[C@@](O)(C=O)N[C@H]1O < C[C@H]1O[C@](N)(C=O)O[C@H]1O < C[C@H](C=O)O[C@@](N)(O)C=O < C[C@H](C=O)O[C@@]([NH3+])([O-])C=O < C[C@H](C=O)O[C@]1(O)N[C@@H]1O
0.0, 2.4 ± 0.7, 11.9 ± 0.7, 20.8 ± 0.7, 31.4 ± 0.7

Cc1ccoc1C=O < C/C(C=C=O)=C/C=O < CC(=C=C=O)/C=C\O < C=C1CCOC1=C=O < CC(=C=C=O)CC=O < C=C1CC(O)C1=C=O < C=C(C)C#COC=O < C[C@]12C#CO[C@H](C1)O2
0.0, 14.2 ± 0.3, 28.3 ± 0.3, 35.0 ± 0.4, 35.2 ± 0.3, 37.5 ± 0.4, 47.0 ± 0.3, 111.3 ± 0.4

N=CCCCC=O < CCC(C=N)C=O < N/C=C/CCC=O < N=C[C@H]1CC[C@@H]1O
0.0, 1.5 ± 0.5, 2.5 ± 0.5, 12.3 ± 0.5

C=C1C=C(C)C(Cl)(CC)C1 < C=C1C=C(CC)C(C)(Cl)C1 < CCC1=C(C)CC(CCl)=C1 < CC[C@]12C=C(C)C[C@@]1(Cl)C2
0.0, 0.2 ± 0.7, 2.1 ± 0.7, 12.3 ± 0.7